Isomers by computed energy, kcal/mol (gas phase, electronic energies; best shapes found; machine-learned potential)

| isomer | energy |
|---|---|
| CC1=CC=C(C)C1(N)O | 0.0 |
| C=C1C=C[C@H](C)[C@@]1(N)O | 0.7 ± 0.6 |
| CC1=C[C@@H]2C[C@@H]2[C@@]1(N)O | 7.3 ± 0.6 |

| isomer | energy |
|---|---|
| NC(=O)C1(CCF)CC1 | 0.0 |
| NC1(F)OCCC12CC2 | 9.1 ± 0.6 |
| NC1=C(CCF)CCO1 | 9.8 ± 0.6 |
| NC(F)=C1CCOCC1 | 11.7 ± 0.7 |
| N=C(F)C1(CCO)CC1 | 16.8 ± 0.7 |

| isomer | energy |
|---|---|
| CC(=S)[BH-]1S[S+]1/N=C(/S)Cl | 0.0 |
| CC(=S)BS/C(S)=N/SCl | 1.7 ± 2.1 |
| C[C@H]1SB1S[C@@](S)(Cl)N=S | 9.4 ± 2.1 |
| CC(=S)BSC(S)(Cl)N=S | 28.8 ± 2.1 |
| CC(=S)BSC1(Cl)SN1S | 30.6 ± 2.1 |
| CC(=S)BSC([S-])(Cl)[NH+]=S | 36.1 ± 2.1 |
| CC(=S)BSC([S-])(Cl)N=[SH+] | 54.4 ± 2.1 |

| isomer | energy |
|---|---|
| COC(C)[N+](=N)[O-] | 0.0 |
| COC(C)/N=[NH+]\[O-] | 2.9 ± 0.5 |
| COC(C)/N=[NH+]/[O-] | 7.5 ± 0.5 |
| COC1ONN1C | 26.2 ± 0.5 |
| COC(C)N1NO1 | 47.1 ± 0.5 |